Calculated reactions (gas phase, no zero-point energy; products apart; ±0.3 kcal/mol)

C=[C:3](C(C)=[CH2:4])[O:2]C#[CH:1] → C=[C:3]=C(C)[CH2:4][CH:1]=C=[O:2] ([3,3] sigmatropic shift): broken O2–C3; formed C1–C4; ΔE -22.6 kcal/mol; barrier 32.9 kcal/mol

C=C(C)[C:3]([O:2]C#[CH:1])=[CH2:4] → C(=[CH2:1])=[O:2].C=C(C)[C:3]#[CH:4] (loss of ketene): broken O2–C3, C4–H5; formed C1–H5; ΔE -1.8 kcal/mol; barrier 43.8 kcal/mol

C=C(C)C(OC#[CH:1])=[CH2:2] → C=C(C)C1=[O+][C-]=[CH:1][CH2:2]1 (ring closure (ring of 5)): formed C1–C2; ΔE 14.6 kcal/mol; barrier 45.8 kcal/mol